Calculated reaction path (electronic energies, gas phase; from a machine-learned potential, ±0.6 kcal/mol)

CC(=O)NN(C)C=C=N → C/N=C\C(=N)OC(C)=N ([3,3] sigmatropic shift)

Reactant (Å):
C 2.69 -0.39 0.31
C 1.26 0.00 0.05
O 0.90 1.16 -0.01
N 0.40 -1.04 -0.12
N -0.99 -0.89 -0.21
C -1.38 -0.27 -1.48
C -1.55 -0.28 0.96
C -1.78 1.02 1.02
N -2.15 2.19 0.97
H 2.89 -1.44 0.11
H 2.92 -0.17 1.35
H 3.34 0.22 -0.31
H 0.72 -1.98 0.03
H -2.47 -0.29 -1.54
H -1.03 0.76 -1.57
H -0.97 -0.87 -2.29
H -1.75 -0.91 1.80
H -1.44 2.85 1.28

Transition state (Å), 31.4 kcal/mol above it:
C 2.50 -0.32 0.74
C 1.25 -0.05 -0.06
O 0.72 1.10 0.02
N 0.64 -0.99 -0.77
N -1.28 -1.04 -0.19
C -1.78 -0.45 -1.44
C -1.34 -0.26 0.88
C -1.23 1.12 0.79
N -1.55 2.28 0.84
H 2.95 -1.28 0.48
H 2.24 -0.32 1.80
H 3.22 0.48 0.57
H 1.03 -1.91 -0.59
H -2.87 -0.47 -1.37
H -1.44 0.57 -1.60
H -1.46 -1.07 -2.26
H -1.14 -0.70 1.85
H -0.82 2.97 0.69

Product (Å), at -23.3 kcal/mol:
C 2.76 0.14 1.36
C 1.57 0.01 0.47
O 0.58 0.86 0.85
N 1.39 -0.73 -0.55
N -2.20 -1.18 -0.24
C -2.67 -0.58 -1.48
C -1.31 -0.61 0.45
C -0.66 0.71 0.22
N -1.21 1.68 -0.37
H 3.56 -0.51 1.03
H 2.48 -0.10 2.38
H 3.10 1.18 1.34
H 2.21 -1.31 -0.71
H -3.45 0.15 -1.26
H -1.88 -0.07 -2.03
H -3.10 -1.37 -2.09
H -0.96 -1.11 1.35
H -0.59 2.49 -0.37

Bond lengths, start to saddle to product (Å; atoms in order): N4–N5 1.40, 2.01, 3.63; O3–C8 2.88, 2.10, 1.40


C=C(N)[C@@H]1[C@H](O)N1CCl → C/C(N)=C\N(C=O)CCl

Reactant (Å):
C 0.62 -0.94 1.81
C 0.09 0.20 1.36
N -0.39 1.23 2.18
C -0.05 0.51 -0.09
C -1.06 -0.24 -0.90
O -1.86 -1.21 -0.36
N 0.36 -0.52 -1.04
C 0.96 -0.02 -2.25
Cl 2.66 0.42 -1.94
H 0.68 -1.15 2.87
H 1.07 -1.63 1.12
H -1.21 1.69 1.82
H -0.51 0.97 3.14
H 0.14 1.54 -0.36
H -1.56 0.28 -1.71
H -1.41 -1.56 0.42
H 0.48 0.89 -2.63
H 0.96 -0.79 -3.00

Transition state (Å), 22.4 kcal/mol above it:
C 0.03 -1.14 1.68
C 0.08 0.21 1.29
N -0.16 1.21 2.17
C 0.07 0.53 -0.09
C -0.99 -0.46 -0.88
O -1.59 -1.43 -0.28
N 0.45 -0.49 -1.07
C 0.91 0.08 -2.30
Cl 2.57 0.70 -2.11
H -0.08 -1.34 2.74
H 0.73 -1.79 1.16
H -0.43 2.12 1.84
H -0.40 0.98 3.11
H 0.09 1.57 -0.40
H -1.56 0.15 -1.58
H -0.98 -1.44 0.88
H 0.31 0.93 -2.65
H 0.94 -0.69 -3.06

Product (Å), at -31.3 kcal/mol:
C 0.36 -1.03 1.48
C -0.04 0.39 1.23
N -0.10 1.19 2.36
C -0.31 0.88 0.01
C -1.06 -1.01 -1.34
O -1.90 -1.40 -0.56
N -0.26 0.09 -1.17
C 0.71 0.40 -2.15
Cl 2.36 -0.21 -1.74
H 1.09 -1.06 2.29
H 0.81 -1.47 0.60
H -0.65 2.03 2.27
H -0.32 0.69 3.21
H -0.60 1.91 -0.14
H -0.86 -1.51 -2.30
H -0.51 -1.62 1.76
H 0.81 1.47 -2.26
H 0.45 -0.05 -3.10

Bond lengths, start to saddle to product (Å; atoms in order): C4–C5 1.49, 1.65, 2.45; O6–H16 0.97, 1.31, 2.71; C1–H16 2.55, 1.32, 1.09